Calculated reactions, lowest barriers found (electronic energies, gas phase)

Reactant: CC1=NN(C)C(N)SO1
Product: C[N+]1=N[C@@](C)([O-])S[C@H]1N
Barrier: 25.7 ± 2.1 kcal/mol
Reaction energy: +11.6 ± 0.7 kcal/mol

Reactant: CC1=NN(C)C(N)SO1
Product: C/C(=N/N(C)C=N)OS
Barrier: 34.6 ± 0.6 kcal/mol
Reaction energy: +13.1 ± 0.6 kcal/mol

Reactant: CC1=NN(C)C(N)SO1
Product: CC1=NN(C)C(SO)N1
Barrier: 50.4 ± 0.6 kcal/mol
Reaction energy: -7.6 ± 0.6 kcal/mol

Reactant: CC1=NN(C)C(N)SO1
Product: CN/N=C(/C)OSC=N
Barrier: 56.8 ± 0.7 kcal/mol
Reaction energy: +13.3 ± 0.7 kcal/mol

Reactant: CC1=NN(C)C(N)SO1
Product: C=NC(N)SOC(C)=N
Barrier: 74.5 ± 0.7 kcal/mol
Reaction energy: -8.5 ± 0.6 kcal/mol